Computed activation energies (gas phase, no zero-point energy; relative to separate molecules; closed-shell steps only)

C=C=C(/N=C/C)SF

| product | barrier (kJ/mol) |
|---|---|
| C=C1C(SF)=NC1C | 121 ± 2 |
| C#C/C(=N\CC)SF | 189 ± 2 |
| CC#CSF.CC#N | 203 ± 2 |
| C#CC(=S)/N=C/C.F | 209 ± 2 |
| C=C/N=C(\C=C)SF | 260 ± 2 |

* * *

CCSC(Br)(CC)CC

| product | barrier (kJ/mol) |
|---|---|
| C/C=C(\Br)CC.CCS | 296 ± 9 |
| C=C.CCC(S)(Br)CC | 315 ± 3 |
| C.C=C(Br)CC.CC=S | 430 ± 3 |

* * *

CN1C(=N)C1CN

| product | barrier (kJ/mol) |
|---|---|
| C/N=C/CN.[C-]#[NH+] | 148 ± 2 |
| C/N=C\CN.[C-]#[NH+] | 165 ± 2 |
| C=N/C(N)=C/CN | 214 ± 2 |
| CN1[C@@H]2CN[C@@]21N | 288 ± 2 |
| CN(C#N)CCN | 338 ± 2 |

* * *

C=NC(=C)N(C)S

| product | barrier (kJ/mol) |
|---|---|
| CN(S)C1=NCC1 | 139 ± 2 |
| C=C1NCSN1C | 144 ± 2 |
| C=N/C(C)=[N+](/C)[S-] | 198 ± 2 |

* * *

C/N=C(\F)CF.CC(C)=C=CS

| product | barrier (kJ/mol) |
|---|---|
| CNC(F)(CF)C(C=S)=C(C)C | 79 ± 4 |
| CNC(F)(CF)C(C)(C)C#CS | 165 ± 4 |
| C/N=C(CF)\C(=C\S)C(C)(C)F | 170 ± 4 |

* * *

C=C(CC)SP(C)C

| product | barrier (kJ/mol) |
|---|---|
| C=PC.CCC(C)=S | 188 ± 2 |
| CCC(=S)CP(C)C | 217 ± 2 |
| C#CCC.C[PH](C)=S | 225 ± 2 |
| C=C=CC.CP(C)S | 347 ± 9 |
| C#CCC.CP(C)S | 348 ± 2 |
| CCC1(C)CP(C)S1 | 394 ± 2 |

* * *

C=C(O)NCC.O[C@@]12C=C1[C@H]2Cl

| product | barrier (kJ/mol) |
|---|---|
| C=C(O)N(CC)[C@H]1C=C(O)[C@@H]1Cl | 5 ± 4 |

* * *

CC1(C)OCCCC1=O

| product | barrier (kJ/mol) |
|---|---|
| CC1(C)OCCC=C1O | 285 ± 2 |
| C=C(C)C(=O)CCCO | 286 ± 2 |
| CC(C)=C(O)CCC=O | 291 ± 2 |
| C=CCC(=O)C(C)(C)O | 330 ± 2 |
| C[C@@]12C[C@]1(O)CCCO2 | 344 ± 2 |
| CC1(C)CC(=O)CCO1 | 364 ± 9 |
| CC1(C)[OH+][CH-]CCC1=O | 397 ± 2 |
| CC1(C)OC[C@@H]2C[C@@]21O | 419 ± 2 |